Computed reactions and their energies (gas phase, electronic energies; reactants and products apart; closed-shell steps only; ±0.6 kcal/mol)

C/N=C1/SCOC(C=N)C1=O
  C=NC1=C(O)C(C=N)OCS1   energy change -0.4 kcal/mol  ([1,5] hydrogen shift)
  C/N=C(/SC=O)C(=O)/C=C\N   energy change -19.7 kcal/mol
  C/N=C1/SCO/C(=C/N)C1=O   energy change -10.6 kcal/mol  ([1,3] hydrogen shift)
  CN[C@]12N=C[C@H](OCS1)C2=O   energy change -7.0 kcal/mol
  C=N[C@]12O[C@H]1[C@H](C=N)OCS2   energy change 19.4 kcal/mol
  C#N.C/N=C1/SC[OH+]C=C1[O-]   energy change 69.8 kcal/mol  (loss of hydrogen cyanide)
  C/N=C(SC=O)\C(O)=C/C=N   energy change -4.7 kcal/mol
  C=NC(=C=O)SCOCC=N   energy change 21.8 kcal/mol
CC(CS)SCl
  CC(S)CSCl   energy change -0.2 kcal/mol
  CC(=S)CS.Cl   energy change 10.5 kcal/mol  (loss of hydrogen chloride)
  C=S.C[CH-][SH+]Cl   energy change 59.1 kcal/mol
  C=CCS.SCl   energy change 28.8 kcal/mol
  C/C=C/S.SCl   energy change 26.8 kcal/mol
  C=C(C)SCl.S   energy change 19.9 kcal/mol  (loss of hydrogen sulfide)
C=CC(=O)COC.CS
  COC/C(O)=C/CSC   energy change -17.4 kcal/mol  (addition)
  COCC(=O)CCSC   energy change -22.6 kcal/mol  (addition)
  COC/C(O)=C/CCS   energy change -17.0 kcal/mol  (addition)
CC(=O)C(O)(C#N)CC(C)(C)C
  C.CC(C)(C)CC(=O)C#N.[C-]#[O+]   energy change 16.9 kcal/mol
  CC(=O)/C(C#N)=C/C(C)(C)C.O   energy change 7.4 kcal/mol  (loss of water)
  C=C(O)C(O)(C#N)CC(C)(C)C   energy change 14.9 kcal/mol  ([1,3] hydrogen shift)
  C=C=O.CC(C)(C)CC(O)=C=N   energy change 56.6 kcal/mol  (loss of ketene)
  CC1(C)C[C@](C)(O)[C@@](O)(C#N)C1   energy change -8.8 kcal/mol
  CC(C)(C)CC(=O)C#N.CC=O   energy change 19.3 kcal/mol  (loss of acetaldehyde)
CC(O)(C#N)C1CCC1
  CC(=O)C1CCC1.[C-]#[NH+]   energy change 30.0 kcal/mol
  C=C.C=CC(C)(O)C#N   energy change 24.9 kcal/mol  (retro-[2+2] cycloaddition)
  C=C(C#N)C1CCC1.O   energy change 13.2 kcal/mol  (loss of water)
  C1=CCC1.CC(O)=C=N   energy change 61.7 kcal/mol
  C1CCC1.CC(=O)C#N   energy change 20.0 kcal/mol
  C.N#CC(=O)C1CCC1   energy change 14.6 kcal/mol  (loss of methane)
  C[C@]1(O)C(=N)[C@@H]2C[C@H]1C2   energy change 4.8 kcal/mol
C=CC(=O)CCl.C=P
  ClCC1=CCPCO1   energy change -30.4 kcal/mol  ([4+2] cycloaddition)
  ClCC1=CCCPO1   energy change -47.0 kcal/mol  ([4+2] cycloaddition)
  C=C/C(=C\Cl)OPC   energy change -26.0 kcal/mol  (addition)
  C=PC(C)C(=O)CCl   energy change -29.7 kcal/mol  (addition)
  C=PC/C=C(\O)CCl   energy change -20.6 kcal/mol  (addition)
  C=C/C(=C\Cl)OCP   energy change -3.9 kcal/mol  (addition)
  O=C(CCl)C1CCP1   energy change -32.1 kcal/mol  ([2+2] cycloaddition)